Reactions found by calculation (gas phase, no zero-point energy; relative to separate molecules; closed-shell steps only; machine-learned potential, ±0.8 kcal/mol)

reactant: C1NC[C:3](=[O:2])O1.OC(=S)O[CH2:1]O
product: OC(=S)O[C@@H:1](O)[C@:3]1([OH:2])CNCO1
bonds: broken C1-H4; formed C1-C3, H4-O2
barrier: 84 kcal/mol
reaction energy: -1 kcal/mol